Addition: 21 computed examples (gas phase, electronic energies; relative to separate molecules; closed-shell steps only; ±0.8 kcal/mol)

reaction energy, barrier in kcal/mol
NC(F)=C=C=O.O=NC(S)CO → N=C(F)C(=C=O)ONC(S)CO: -19.8, 25.9
C#CCC=O.O=C=C1SC1Br → C#CCC(=O)[C@]1(C=O)S[C@@H]1Br: -42.2, 32.8
NBC/C=C\S.S=C1CCC=N1 → NBC/C=C\SSC1=NCCC1: -23.3, 49.4
N#CCCCl.[CH2-][S+](C)C → C[S+](C)[CH-]C(=N)CCCl: -19.5, 45.9
BSCN1CO1.O=c1socc1F → FC1=C(OBSCN2CO2)SOC1: -25.6, 64.8
CC(C)(S)Br.CCN(O)C=N → CCN(O)C(N)SC(C)(C)Br: -11.7, 21.8
C#CCC=O.O=C=C1SC1Br → O=CC=C=CC(=O)[C@H]1S[C@H]1Br: -48.2, 28.4
CCCN=C=S.S=C1CON1 → CCCNC(=S)SC1=CON1: -5.3, 40.1
C=C(O)PCO.N#CC(=S)CF → C=C(OSC(=C=N)CF)PCO: 12.6, 51.2
C=COC1NS1.ClC1=CPCO1 → C[C@H](O[C@H]1NS1)[C@@]1(Cl)C=PCO1: -29.4, 26.6
CONP(C)O.O=N/C=C/F → CONP(O)CC(F)/C=N\O: -35.6, 40.9
CC1=CN=NC1.O=C=C=CNO → Cc1cnn(/C(C=O)=C\NO)c1: -58.7, 40.8
C=C1OC1CO.O/C=N\CO → C=C1O[C@H]1CO[C@@H](O)NCO: -11.9, 31.7
NBC/C=C\S.S=C1CCC=N1 → NBC/C=C\SC1(S)CCC=N1: -15.0, 27.3
C/N=N\C=C\P.N=C=CC(=O)Cl → C/N=N\[C@H](C=P)[C@H](C=N)C(=O)Cl: -28.3, 35.3
OC#CS.S=C1NCCS1 → OC#CSC1(S)NCCS1: 0.2, 26.5
C/C=C(/C)C=N.C/N=C(/Cl)OCl → C=N[C@](Cl)(OCl)[C@@H](C)[C@@H](C)C=N: -19.1, 39.0
C=C(Br)/C=C\Br.CSC(N)Cl → CSC(Cl)NC/C(Br)=C\CBr: -19.5, 33.4
NC1C/C1=N/O.O=C(Cl)CC12N=S1O2 → N[C@H]1C/C1=N/O[C@@](O)(Cl)CC12N=S1O2: -7.8, 41.0
C=C(CC)NCl.O[C@H]1N[C@H]1CCl → CC[C@@H](CO[C@H]1N[C@H]1CCl)NCl: -13.3, 63.1
CC(=C=O)CO.OC=C=C(O)Cl → CC(=C=O)COC(O)/C=C(\O)Cl: -39.0, 41.1